Computed reactions, easiest found (gas phase, no zero-point energy; relative to separate molecules; products apart, ions in contact; closed-shell steps only; machine-learned potential)

From CCC(=S)N=C=C=O
→ CCC1=NC(=C=O)S1: Ea = 16.7 ± 2.1 kcal/mol, ΔE = -19.3 ± 0.6 kcal/mol
→ CCC1([S-])N=C1C#[O+]: Ea = 30.9 ± 2.1 kcal/mol, ΔE = +30.1 ± 2.1 kcal/mol
→ CC=C=S.N#CC=O: Ea = 37.1 ± 0.8 kcal/mol, ΔE = -7.8 ± 0.6 kcal/mol
→ CC1S/C1=N/C=C=O: Ea = 41.6 ± 2.1 kcal/mol, ΔE = -14.0 ± 0.6 kcal/mol

From N=NC12N=S1N2
→ N=NC(=N)N=S: Ea = 30.3 ± 2.0 kcal/mol, ΔE = +12.8 ± 2.0 kcal/mol
→ N[N-]C12N=S1#[N+]2: Ea = 31.8 ± 0.4 kcal/mol, ΔE = +9.1 ± 0.5 kcal/mol
→ N=[S+]N=C=N[NH-]: Ea = 42.0 ± 0.4 kcal/mol, ΔE = +28.3 ± 0.4 kcal/mol

From C=COC(C)O/N=C(/C)F
→ C=CO/N=C(/C)F.CC=O: Ea = 50.0 ± 0.7 kcal/mol, ΔE = +15.5 ± 0.7 kcal/mol
→ C/C(F)=N/CC=O.CC=O: Ea = 64.5 ± 2.1 kcal/mol, ΔE = -29.0 ± 0.7 kcal/mol
→ C/C(F)=N/O.C=COC=C: Ea = 66.0 ± 0.7 kcal/mol, ΔE = +24.2 ± 0.7 kcal/mol
→ C=COC=C.CC(F)N=O: Ea = 67.4 ± 0.8 kcal/mol, ΔE = +43.0 ± 0.7 kcal/mol

From N=C1CCN1O
→ C=C.N=C=NO: Ea = 53.4 ± 0.4 kcal/mol, ΔE = +27.1 ± 0.4 kcal/mol
→ N=C1CC[NH+]1[O-]: Ea = 55.8 ± 0.4 kcal/mol, ΔE = +24.5 ± 0.4 kcal/mol
→ C=C(N)[N+](=C)[O-]: Ea = 62.1 ± 2.0 kcal/mol, ΔE = +5.5 ± 0.5 kcal/mol
→ C=CC(=N)NO: Ea = 63.6 ± 0.5 kcal/mol, ΔE = -5.9 ± 0.4 kcal/mol
→ N=C1CC=N1.O: Ea = 69.0 ± 0.5 kcal/mol, ΔE = -15.8 ± 0.4 kcal/mol
→ CC[N+]([O-])=C=N: Ea = 85.5 ± 0.4 kcal/mol, ΔE = +26.2 ± 0.4 kcal/mol
→ CCN(O)C#N: Ea = 90.5 ± 0.4 kcal/mol, ΔE = -4.0 ± 0.4 kcal/mol

From C=CC(N=O)SCC
→ C/C=C/N=O.CC=S: Ea = 41.1 ± 0.6 kcal/mol, ΔE = +15.3 ± 0.6 kcal/mol
→ C=C/C=N\O.CC=S: Ea = 44.9 ± 0.6 kcal/mol, ΔE = +2.8 ± 0.6 kcal/mol
→ C=C/C(=[NH+]\[O-])SCC: Ea = 45.9 ± 0.6 kcal/mol, ΔE = -12.3 ± 0.6 kcal/mol
→ CCSC1=NOCC1: Ea = 56.0 ± 0.6 kcal/mol, ΔE = -30.7 ± 0.6 kcal/mol
→ C=C/C(=N\O)SCC: Ea = 60.9 ± 0.6 kcal/mol, ΔE = -20.3 ± 0.6 kcal/mol
→ C=C/C(=N/O)SCC: Ea = 61.4 ± 0.6 kcal/mol, ΔE = -20.5 ± 0.6 kcal/mol
→ C#C.CCS/C=N\O: Ea = 62.6 ± 0.6 kcal/mol, ΔE = +21.4 ± 0.6 kcal/mol

From C=C(S)C(N)=O.SC1=NCNC1
→ C=C(S)C(N)(O)N1CNCC1=S: Ea = 9.4 ± 0.8 kcal/mol, ΔE = -8.0 ± 0.8 kcal/mol
→ CC(S)(C(N)=O)N1CNCC1=S: Ea = 26.6 ± 0.8 kcal/mol, ΔE = -27.4 ± 0.8 kcal/mol
→ C/C(S)=C(\N)[O-].SC1=NC[NH+]=C1: Ea = 37.3 ± 2.2 kcal/mol, ΔE = +28.2 ± 2.2 kcal/mol
→ NC(=O)[C@@H](S)C[C@@]1(S)CNC=N1: Ea = 38.0 ± 0.8 kcal/mol, ΔE = -28.8 ± 0.9 kcal/mol

From CN(O)C(O)[SiH3]
→ C/N=C\O.O[SiH3]: Ea = 31.3 ± 0.4 kcal/mol, ΔE = -54.0 ± 0.4 kcal/mol
→ C=NC(O)[SiH3].O: Ea = 54.4 ± 0.4 kcal/mol, ΔE = -19.5 ± 0.4 kcal/mol

From C/C=C(\CO)C(C)(F)CO
→ C=O.CC/C(CO)=C(\C)F: Ea = 52.6 ± 0.7 kcal/mol, ΔE = +23.1 ± 0.7 kcal/mol
→ CC[C@@]1(CO)OC[C@]1(C)F: Ea = 72.0 ± 0.7 kcal/mol, ΔE = +7.8 ± 0.7 kcal/mol
→ C/C=C/C(C)(F)CO.C=O: Ea = 89.7 ± 0.7 kcal/mol, ΔE = +20.2 ± 0.7 kcal/mol

From CC[C@@H]1CC[C@H](C)/C1=C\O
→ C.CCC1CCC=C1C=O: Ea = 63.6 ± 0.4 kcal/mol, ΔE = +7.8 ± 0.4 kcal/mol
→ CC[C@@H]1CC[C@H](C)[C@@H]1C=O: Ea = 67.2 ± 0.4 kcal/mol, ΔE = -5.2 ± 0.4 kcal/mol
→ C=CC(CC)/C(=C\C)CO: Ea = 87.3 ± 2.0 kcal/mol, ΔE = +22.6 ± 0.4 kcal/mol
→ C/C=C(/C=O)C(CC)CC: Ea = 89.3 ± 0.6 kcal/mol, ΔE = +3.4 ± 0.4 kcal/mol
→ C[C@H]1CC[C@H]2CC[C@@H](O)[C@@H]21: Ea = 106.7 ± 0.4 kcal/mol, ΔE = -5.4 ± 0.4 kcal/mol

From CN(C)[C@@](O)(F)[C@@H](F)S
→ CN(C)C(=O)C(F)S.F: Ea = 22.2 ± 0.6 kcal/mol, ΔE = -3.0 ± 0.6 kcal/mol
→ CNC.O=C(F)C(F)S: Ea = 33.9 ± 0.7 kcal/mol, ΔE = +12.3 ± 0.6 kcal/mol
→ CN(C)/C(O)=C(\F)S.F: Ea = 42.4 ± 0.6 kcal/mol, ΔE = +20.7 ± 0.6 kcal/mol
→ CN(C)C(O)(F)C=S.F: Ea = 53.9 ± 0.7 kcal/mol, ΔE = +12.4 ± 0.6 kcal/mol
→ CN(C)/C(F)=C(/F)S.O: Ea = 66.5 ± 0.7 kcal/mol, ΔE = +27.6 ± 0.6 kcal/mol

From C/C(Br)=C(/N)C(C)C
→ CC(C)C(=N)C(C)Br: Ea = 63.4 ± 0.6 kcal/mol, ΔE = -2.0 ± 0.6 kcal/mol
→ C/C(Br)=C(/[NH3+])[C-](C)C: Ea = 77.0 ± 0.6 kcal/mol, ΔE = +61.2 ± 0.6 kcal/mol
→ C.C=C(Br)/C(N)=C/C: Ea = 80.8 ± 2.1 kcal/mol, ΔE = +21.7 ± 0.6 kcal/mol
→ C.C=C/C(N)=C(\C)Br: Ea = 85.6 ± 2.1 kcal/mol, ΔE = +18.8 ± 0.6 kcal/mol
→ C.C=C(Br)/C(N)=C\C: Ea = 89.0 ± 0.6 kcal/mol, ΔE = +23.9 ± 0.6 kcal/mol

From CC/N=C\C(Br)=C(\C)OCC
→ C/C=N\C=C(\Br)C(C)OCC: Ea = 41.6 ± 0.8 kcal/mol, ΔE = -1.5 ± 0.8 kcal/mol
→ Br.C/C=N/C=C=C(C)OCC: Ea = 59.1 ± 0.9 kcal/mol, ΔE = +23.9 ± 0.8 kcal/mol
→ C=C.CCO/C(C)=C(/Br)C=N: Ea = 69.2 ± 0.8 kcal/mol, ΔE = +17.6 ± 0.8 kcal/mol